Reactions found by calculation (electronic energies, gas phase; relative to separate molecules; ±0.7 kcal/mol)

CC(C#N)=[NH:1].CN(C)[CH:3]=[CH2:2] → C/C(C#N)=[N:1]\[CH:3](N(C)C)[CH3:2] (addition): broken N1–H4; formed N1–C3, H4–C2; ΔE = -16.9 kcal/mol, barrier 39.1 kcal/mol

CC(C#[N:2])=[NH:1].CN(C)[CH:4]=[CH2:3] → CC1=C=[N:2][CH:4](N(C)C)[CH2:3][NH:1]1 ([4+2] cycloaddition): formed N1–C3, N2–C4; ΔE = +23.5 kcal/mol, barrier 40.8 kcal/mol

CC(C#[N:2])=[NH:1].CN(C)C=[CH2:3] → CC(=C=[N:2]/[CH:3]=C/N(C)C)[NH2:1] (addition): broken C3–H4; formed N1–H4, N2–C3; ΔE = +10.4 kcal/mol, barrier 75.4 kcal/mol

CN(C)[CH:3]=[CH2:2].FCC=[NH:1] → CN(C)[CH:3](/[N:1]=C/CF)[CH3:2] (addition): broken N1–H4; formed N1–C3, H4–C2; ΔE = -17.2 kcal/mol, barrier 46.0 kcal/mol

CN(C)[CH:3]=[CH2:2].FCC=[NH:1] → CN(C)[CH2:3][CH2:2]/[N:1]=C/CF (addition): broken N1–H4; formed N1–C2, H4–C3; ΔE = -14.8 kcal/mol, barrier 79.5 kcal/mol

CN(C)[CH:3]=[CH2:2].N#CCCC=[NH:1] → CN(C)[CH:3](/[N:1]=C/CCC#N)[CH3:2] (addition): broken N1–H4; formed N1–C3, H4–C2; ΔE = -18.2 kcal/mol, barrier 42.6 kcal/mol

CN(C)[CH:3]=[CH2:2].N#CCC[CH:1]=N → CN(C)[CH2:3][CH2:2][C:1](=N)CCC#N (addition): broken C1–H4; formed C1–C2, H4–C3; ΔE = -22.0 kcal/mol, barrier 52.6 kcal/mol

CN(C)[CH:3]=[CH2:2].FC(F)(F)OCC=[NH:1] → CN(C)[CH:3](/[N:1]=C/COC(F)(F)F)[CH3:2] (addition): broken N1–H4; formed N1–C3, H4–C2; ΔE = -19.4 kcal/mol, barrier 46.3 kcal/mol

CN(C)[CH:4]=[CH2:3].FC(F)(F)O[CH2:1]C=[NH:2] → CN(C)[CH2:4][CH2:3][NH:2]/C=[CH:1]\OC(F)(F)F (addition): broken C1–H5; formed N2–C3, H5–C4; ΔE = -14.3 kcal/mol, barrier 49.5 kcal/mol